Calculated reaction energies (electronic energies, gas phase; products apart; closed-shell steps only; machine-learned potential, ±0.5 kcal/mol)

reactant: O/C(=C/c1ccco1)CC1CC1
product: C1=CC1.C=C(O)Cc1ccco1
reaction energy: 53.8 kcal/mol

reactant: O/C(=C/c1ccco1)CC1CC1
product: C=C(O)/C=C1/OC=CC1C1CC1
reaction energy: 15.8 kcal/mol

reactant: O/C(=C/c1ccco1)CC1CC1
product: CC1CC1.O=C=Cc1ccco1
reaction energy: 19.1 kcal/mol